Computed reactions and their energies (electronic energies, gas phase; reactants and products apart; closed-shell steps only; from a machine-learned potential, ±0.6 kcal/mol)

CO/C=C(C)\C=C\Cl

| product | reaction energy (kcal/mol) | kind |
|---|---|---|
| C/C(C=O)=C/C(C)Cl | -19.1 | [1,5] shift of a group |

C=CCON(C)C(C)(C)Br

| product | reaction energy (kcal/mol) | kind |
|---|---|---|
| Br.C=CCON(C)C(=C)C | 23.7 | loss of hydrogen bromide |
| C=CCO.C=NC(C)(C)Br | -16.6 |  |

C[C@@H](Br)[C@](C)(O)CO

| product | reaction energy (kcal/mol) | kind |
|---|---|---|
| Br.C=CC(C)(O)CO | 23.9 | loss of hydrogen bromide |
| Br.CC(C)C(=O)CO | 10.2 | loss of hydrogen bromide |
| C/C(=C\O)C(C)Br.O | 13.1 | loss of water |
| C/C(Br)=C(/C)CO.O | 19.3 | loss of water |
| CC(=O)CO.CCBr | 13.0 |  |
| CC(Br)CC(C)(O)O | -8.0 |  |

CC(S)CCF.[SH+]=CC1=[BH-]CO1

| product | reaction energy (kcal/mol) | kind |
|---|---|---|
| C[C@@H](CCF)S[C@@H](S)[C@H]1BCO1 | -5.3 | addition |

C=CC(C)(S)N=N

| product | reaction energy (kcal/mol) | kind |
|---|---|---|
| C/C=C(/C)S.N#N | -58.1 | loss of nitrogen |
| C/C=C(\C)S.N#N | -56.7 | loss of nitrogen |
| C=CC(C)([S-])[NH+]=N | 19.5 | [1,3] hydrogen shift |
| C[C@@H]1S[C@]1(C)N=N | -8.1 |  |

CSC(C=O)/C=C/N

| product | reaction energy (kcal/mol) | kind |
|---|---|---|
| C=S.N/C=C/C=C\O | 31.4 |  |
| CS/C(=C/C=[NH2+])C[O-] | 41.9 | [1,2] hydrogen shift |
| CSC1=COC(N)C1 | -5.3 |  |
| CS[C@@H]1[C@H](O)[C@@H]1[C]N | 47.7 |  |

CS/C(Cl)=C(\Cl)C1=CCC1N

| product | reaction energy (kcal/mol) | kind |
|---|---|---|
| C=CC(=C/N)/C(Cl)=C(\Cl)SC | -12.1 | ring opening |
| C/C=C(C=N)/C(Cl)=C(\Cl)SC | -8.9 |  |

C=C(Cl)C(C)/C(=N\C)OC

| product | reaction energy (kcal/mol) | kind |
|---|---|---|
| C=N[C@@]1(OC)[C@H](C)[C@]1(C)Cl | 17.6 |  |
| C=C(Cl)C(C)C(=O)N(C)C | -18.3 | [1,3] shift of a group |
| C=C=C(C)/C(=N\C)OC.Cl | 29.7 | loss of hydrogen chloride |
| C/C=C(/Cl)CC.CN=C=O | -8.6 |  |